Calculated reaction energies (gas phase, no zero-point energy; products apart; closed-shell steps only; ±0.6 kcal/mol)

Start: C/C(N)=C/[SiH2]N

| product | reaction energy (kcal/mol) | kind |
|---|---|---|
| CC(=N)C[SiH2]N | +1 | [1,3] hydrogen shift |
| C.N=C=C[SiH2]N | +25 | loss of methane |


Start: O=C(O)C(=O)/C=N/O

| product | reaction energy (kcal/mol) | kind |
|---|---|---|
| O=C1OC1(O)/C=N/O | +26 |  |
| O=C1OC(NO)C1=O | +20 |  |
| O=C=O.[C-]#[O+].[CH]NO | +32 |  |
| O=C(O)/C=N/O.[C-]#[O+] | -2 | loss of carbon monoxide |
| O=C(O)C(O)=C=NO | +19 | [1,3] hydrogen shift |


Start: C[C@@H]1C[C@]2(N)NP[C@H]12

| product | reaction energy (kcal/mol) | kind |
|---|---|---|
| CC(C=P)CC(=N)N | -10 |  |


Start: C/C=C/C(C)CN(C)S

| product | reaction energy (kcal/mol) | kind |
|---|---|---|
| CNCC(C)/C=C(/C)S | -13 |  |
| CC[C@@H]1CN(S)C[C@@H]1C | -16 |  |


Start: CC[NH+]1[BH2-]C(N)C(C)C1(C)F

| product | reaction energy (kcal/mol) | kind |
|---|---|---|
| CC[N+]1=C(C)[C@@H](C)[C@H](N)[BH2-]1.F | +6 | loss of hydrogen fluoride |
| CC.C[C@@H]1[C@@H](N)BN[C@]1(C)F | -16 | loss of ethane |
| [BH3-][NH+](CC)C(C)(F)C(C)C=N | +27 |  |
| CC[NH+]([BH2-]C=N)C(C)(F)CC | +12 |  |


Start: C=CC1=C(S)C(C)(N)N=CC1

| product | reaction energy (kcal/mol) | kind |
|---|---|---|
| C/C=C1/CC=NC(C)(N)C1=S | +5 | [1,5] hydrogen shift |
| C[C@@]1(N)N=CCC2=CCS[C@H]21 | -12 |  |
| C.C=Cc1ccnc(N)c1S | -13 | loss of methane |


Start: BCSNC#CC

| product | reaction energy (kcal/mol) | kind |
|---|---|---|
| CC([BH2-]C=S)C#[NH+] | -17 |  |


Start: CC(=N)OC(=O)SS

| product | reaction energy (kcal/mol) | kind |
|---|---|---|
| CC(=O)NC(=O)SS | -16 | [1,3] shift of a group |
| CC#N.O=C=O.SS | -5 |  |